Calculated reactions (gas phase, electronic energies; reactants and products apart; closed-shell steps only; from a machine-learned potential)

CC1(S)[CH:3]=C[NH:4]1.F[C:2](C1CN1)=[O:1] → C[C@]1(S)[C@H:3]([C@@:2](F)([C@H]2CN2)[OH:1])C=[N:4]1 (addition): broken N4–H5; formed O1–H5, C2–C3; Ea = 141 ± 4 kJ/mol   reaction energy -46 ± 4 kJ/mol

CC1(S)[CH:3]=C[NH:4]1.F[C:2](C1CN1)=[O:1] → C[C@]1(S)[C@@H:3]([O:1][C@H:2](F)[C@H]2CN2)C=[N:4]1 (addition): broken N4–H5; formed O1–C3, C2–H5; Ea = 265 ± 4 kJ/mol   reaction energy -6 ± 4 kJ/mol

C[Si@H]1C[C@@H:2](C=[CH2:1])[C:3]1=[CH2:4] → C[SiH](C/[CH:2]=C/[CH3:1])[C:3]#[CH:4] (rearrangement): broken C2–C3, C4–H5; formed C1–H5; Ea = 195 ± 2 kJ/mol   reaction energy 0 ± 2 kJ/mol

C=C[C@@H:1]1C[Si@H:2](C)[C:3]1=C → C=C[C:1]1([CH:3]=C)C[SiH:2]1C (rearrangement): broken C1–H4, Si2–C3; formed C1–Si2, C3–H4; Ea = 250 ± 3 kJ/mol   reaction energy 53 ± 2 kJ/mol

NC(=C=C=[S:1])N=[O:2] → NC1=N[O:2][S:1]C#C1 (ring closure (ring of 6)): formed S1–O2; Ea = 142 ± 9 kJ/mol   reaction energy 122 ± 9 kJ/mol

O=NC([NH2:1])=[C:2]=C=S → O=NC(=[NH:1])[CH:2]=C=S ([1,3] hydrogen shift): broken N1–H3; formed C2–H3; Ea = 216 ± 9 kJ/mol   reaction energy -21 ± 9 kJ/mol

C[C:3](Cl)(/N=[CH:4]\CCN)[O:2][CH3:1] → C/[C:3](Cl)=N/[CH2:4]CCN.[CH2:1]=[O:2] (loss of formaldehyde): broken C1–H5, O2–C3; formed C4–H5; Ea = 201 ± 3 kJ/mol   reaction energy 36 ± 3 kJ/mol

CC[SiH:1](O)C(SN)=[S:2] → CC/[Si:1](O)=C(/SN)[SH:2] ([1,3] hydrogen shift): broken Si1–H3; formed S2–H3; Ea = 246 ± 2 kJ/mol   reaction energy 108 ± 2 kJ/mol

NSC([SiH:3](O)[CH2:2][CH3:1])=[S:4] → NS/C(=[SiH:3]/O)[SH:4].[CH2:1]=[CH2:2] (loss of ethylene): broken C1–H5, C2–Si3; formed S4–H5; Ea = 277 ± 2 kJ/mol   reaction energy 259 ± 2 kJ/mol

C[CH2:1][SiH:2](C(=S)SN)[OH:3] → C[CH3:1].NSC(=S)[SiH:2]=[O:3] (loss of ethane): broken C1–Si2, O3–H4; formed C1–H4; Ea = 290 ± 2 kJ/mol   reaction energy 188 ± 2 kJ/mol

CC[SiH:1](O)[C:2](S[NH2:4])=[S:3] → CC[SiH:1](O)/[S+:3]=[CH:2]/S[NH-:4] (rearrangement): broken Si1–C2, N4–H5; formed Si1–S3, C2–H5; Ea = 298 ± 9 kJ/mol   reaction energy 73 ± 2 kJ/mol

CC[SiH](O)C(=S)[S:1][NH2:2] → CC[SiH](O)C([S-])=[SH:1]#[NH+:2] ([1,2] hydrogen shift): broken N2–H3; formed S1–H3; Ea = 334 ± 2 kJ/mol   reaction energy 206 ± 2 kJ/mol

CCO[C:1]1(N)N(C)[O:4][CH:3]=[N:2]1 → CCO/[C:1](N)=[N+](\C)[O-:4].[N:2]#[CH:3] (retro-[3+2] cycloaddition): broken C1–N2, C3–O4; Ea = 137 ± 3 kJ/mol   reaction energy 103 ± 3 kJ/mol

CN1O[CH:4]=N[C:3]1(N)[O:2][CH2:1]C → CN1O[CH2:4]N=[C:3]1N.C[CH:1]=[O:2] (loss of acetaldehyde): broken C1–H5, O2–C3; formed C4–H5; Ea = 191 ± 3 kJ/mol   reaction energy 46 ± 3 kJ/mol

CCOC1(N)N=C[O:1][N:2]1[CH3:3] → CCOC(N)(/N=C\[OH:1])[N:2]=[CH2:3] (rearrangement): broken O1–N2, C3–H4; formed O1–H4; Ea = 245 ± 3 kJ/mol   reaction energy -99 ± 3 kJ/mol

CCOC1(N)[N:1]=C[O:2][N:3]1[CH3:4] → CCOC(N)([NH:1]C=[O:2])[N:3]=[CH2:4] (rearrangement): broken O2–N3, C4–H5; formed N1–H5; Ea = 279 ± 3 kJ/mol   reaction energy -135 ± 3 kJ/mol

C[CH2:1][SiH2:2]COC[NH2:3] → C1OC[NH:3][SiH2:2]1.C[CH3:1] (loss of ethane): broken C1–Si2, N3–H4; formed C1–H4, Si2–N3; Ea = 247 ± 2 kJ/mol   reaction energy -10 ± 2 kJ/mol

CC[SiH2]C[O:1][CH2:2][NH2:3] → CC[SiH2]C[OH:1].[CH2:2]=[NH:3] (fragmentation): broken O1–C2, N3–H4; formed O1–H4; Ea = 252 ± 2 kJ/mol   reaction energy 87 ± 2 kJ/mol

CC[SiH2:1][CH2:2]OC[NH2:3] → CC[SiH2:1][NH:3]CO[CH3:2] (rearrangement): broken Si1–C2, N3–H4; formed Si1–N3, C2–H4; Ea = 260 ± 2 kJ/mol   reaction energy -60 ± 2 kJ/mol

CC[SiH2:1][CH2:2][O:3]CN → CC[SiH:1]([CH3:2])[O:3]CN (rearrangement): broken Si1–H4, C2–O3; formed Si1–O3, C2–H4; Ea = 265 ± 2 kJ/mol   reaction energy -197 ± 2 kJ/mol

CC[SiH2][CH2:1][O:2][CH2:3]N → CC[SiH2][CH:1]=[O:2].N[CH3:3] (loss of methylamine): broken C1–H4, O2–C3; formed C3–H4; Ea = 284 ± 2 kJ/mol   reaction energy 67 ± 2 kJ/mol

COC(/N=C(/C)[CH2:2]O)=[O:1] → CO/C(=N/C(C)=[CH:2]/O)[OH:1] ([1,5] hydrogen shift): broken C2–H3; formed O1–H3; Ea = 163 ± 3 kJ/mol   reaction energy 61 ± 3 kJ/mol

C[N:3]1[C@@]2(CN2)[C@@H:2]1[CH3:1] → C[NH:3]C1([CH:2]=[CH2:1])CN1 (rearrangement): broken C1–H4, C2–N3; formed N3–H4; Ea = 252 ± 2 kJ/mol   reaction energy -67 ± 2 kJ/mol

C[C@@H]1[N:1](C)[C@@:2]12C[NH:3]2 → CC([NH:1]C)[C:2]1=[N:3]C1 (rearrangement): broken N1–C2, N3–H4; formed N1–H4; Ea = 252 ± 2 kJ/mol   reaction energy -44 ± 2 kJ/mol

C[C@@H]1N(C)[C@@:1]12[CH2:2][NH:3]2 → CC1N(C)/[C:1]1=[N:3]\[CH3:2] (rearrangement): broken C1–C2, N3–H4; formed C2–H4; Ea = 273 ± 2 kJ/mol   reaction energy -51 ± 2 kJ/mol

C[C@@H]1[N:1](C)[C@:2]12N[CH2:3]2 → CC([NH:1]C)[C:2]1=[CH:3]N1 (rearrangement): broken N1–C2, C3–H4; formed N1–H4; Ea = 324 ± 2 kJ/mol   reaction energy 94 ± 2 kJ/mol

CN1[C@@H:1](C)[C@:2]12C[NH:3]2 → CN([CH2:1]C)[C:2]1=[N:3]C1 (rearrangement): broken C1–C2, N3–H4; formed C1–H4; Ea = 364 ± 2 kJ/mol   reaction energy -65 ± 2 kJ/mol

C#CC(C)(C)C(C)(C)/[CH:1]=C/[OH:2] → C#CC(C)(C)C(C)(C)[CH2:1]C=[O:2] ([1,3] hydrogen shift): broken O2–H3; formed C1–H3; Ea = 255 ± 2 kJ/mol   reaction energy -29 ± 2 kJ/mol

CC(C)(C#[CH:1])C(C)(C)/[CH:2]=[CH:3]/O → CC1(C)C#[C:1][CH:3](O)[CH2:2]C1(C)C (rearrangement): broken C1–H4; formed C1–C3, C2–H4; Ea = 363 ± 2 kJ/mol   reaction energy 66 ± 2 kJ/mol

CCC#C[CH:1]1C[CH2:2][CH2:3]1 → CCC#C[C:1](C[CH3:2])=[CH2:3] (rearrangement): broken C1–H4, C2–C3; formed C2–H4; Ea = 340 ± 8 kJ/mol   reaction energy -32 ± 1 kJ/mol

C1CC([C:3]#[C:2]C[CH3:1])C1 → C1CC([CH:3]=[C:2]2C[CH2:1]2)C1 (rearrangement): broken C1–H4; formed C1–C2, C3–H4; Ea = 448 ± 1 kJ/mol   reaction energy 34 ± 1 kJ/mol

CCC#[C:1][CH:2]1CC[CH2:3]1 → C1C[CH:3]=[CH:2]1.CCC#[CH:1] (fragmentation): broken C1–C2, C3–H4; formed C1–H4; Ea = 477 ± 2 kJ/mol   reaction energy 134 ± 1 kJ/mol

C/C=C/C(C(O)=C(C)[CH3:2])=[C:1]=O → C/C=C/C(=C(\O)C(C)=[CH2:2])[CH:1]=O ([1,5] hydrogen shift): broken C2–H3; formed C1–H3; Ea = 117 ± 2 kJ/mol   reaction energy -12 ± 2 kJ/mol

C/C=C/C(=C=O)C([OH:1])=[C:2](C)C → C/C=C/C(=C=O)C(=[O:1])[CH:2](C)C ([1,3] hydrogen shift): broken O1–H3; formed C2–H3; Ea = 230 ± 2 kJ/mol   reaction energy -66 ± 2 kJ/mol

C/C=C/[C:1](=C=O)[C:2](=C(C)C)[OH:3] → C/C=C/[CH:1]=C=O.CC(C)=[C:2]=[O:3] (fragmentation): broken C1–C2, O3–H4; formed C1–H4; Ea = 238 ± 2 kJ/mol   reaction energy 81 ± 2 kJ/mol